[1,3] hydrogen shift, calculated reaction energy and barrier (electronic energies, gas phase; closed-shell steps only; ±0.6 kcal/mol)

reaction energy, barrier in kcal/mol
CC12CC(=S)ON1P2Cl → CC12C=C(S)ON1P2Cl: 9.2, 61.1
CC(N)N1NCC(=S)S1 → CC(N)N1NC=C(S)S1: 9.3, 71.7
CNC(C)(S)C(=C=O)CO → C[NH2+]C(C)([S-])C(=C=O)CO: 7.3, 25.5
CCC(=N)CCF → CC/C(N)=C/CF: 1.7, 63.4
O=C1CCCC1=S → OC1=CCCC1=S: -5.3, 73.7
CCC(=N)CCF → CC/C(N)=C\CF: 3.3, 65.3